Computed barriers and reaction energies (gas phase, electronic energies; reactants and products apart; closed-shell steps only)

C(=[CH2:3])[OH:4].CC(=O)N/[CH:1]=[N:2]\C>>CC(=O)N[CH:1]([NH:2]C)[CH2:3]C=[O:4]
broken O4–H5; formed C1–C3, N2–H5
barrier 14.3 ± 0.7 kcal/mol   reaction energy -27.8 ± 0.7 kcal/mol

CC(=O)N/[CH:1]=N\[CH3:2].O[CH:4]=[CH2:3]>>CC(=O)N[C@@H:1](N=[CH2:2])[C@H:4](O)[CH3:3]
broken C2–H5; formed C1–C4, H5–C3
barrier 36.5 ± 0.7 kcal/mol   reaction energy -28.0 ± 0.7 kcal/mol

CC[CH:3]([NH:2]C#[CH:1])[SH:4]>>C(=[CH2:1])=[NH:2].CC[CH:3]=[S:4]
broken N2–C3, S4–H5; formed C1–H5
barrier 28.3 ± 0.5 kcal/mol   reaction energy 4.3 ± 0.5 kcal/mol

C#C[NH:1][CH:2](CC)[SH:3]>>C#C[NH2:1].CC[CH:2]=[S:3]
broken N1–C2, S3–H4; formed N1–H4
barrier 39.8 ± 0.5 kcal/mol   reaction energy 18.4 ± 0.5 kcal/mol

C[CH2:4][CH:3](S)[NH:2]C#[CH:1]>>C(=[CH2:1])=[NH:2].C/[CH:4]=[CH:3]/S
broken N2–C3, C4–H5; formed C1–H5
barrier 50.7 ± 0.5 kcal/mol   reaction energy 5.3 ± 0.5 kcal/mol

C#C[NH:1][CH:2](CC)[SH:3]>>C#C/[N:1]=[CH:2]/CC.[SH2:3]
broken N1–H4, C2–S3; formed S3–H4
barrier 51.2 ± 0.5 kcal/mol   reaction energy 15.7 ± 0.5 kcal/mol

CCC([NH:3][C:2]#[CH:1])[SH:4]>>CCC1[N-:3][CH:2]=[CH:1][SH+:4]1
broken N3–H5; formed C1–S4, C2–H5
barrier 72.9 ± 0.5 kcal/mol   reaction energy 5.4 ± 0.5 kcal/mol

C=NCc1ccc(F)[cH:2][cH:1]1.[BrH:3]>>C=NCC1=CC=C(F)[CH2:2][CH:1]1[Br:3]
broken Br3–H4; formed C1–Br3, C2–H4
barrier 38.4 ± 0.8 kcal/mol   reaction energy 8.9 ± 0.8 kcal/mol

C=NC[c:1]1ccc(F)c[cH:2]1.[BrH:3]>>C=NC[C:1]1([Br:3])C=CC(F)=C[CH2:2]1
broken Br3–H4; formed C1–Br3, C2–H4
barrier 40.2 ± 0.8 kcal/mol   reaction energy 11.3 ± 0.8 kcal/mol

C=NC[c:1]1ccc(F)c[cH:2]1.[BrH:3]>>C=NC[C@H:1]1C=CC(F)=C[C@@H:2]1[Br:3]
broken Br3–H4; formed C1–H4, C2–Br3
barrier 41.3 ± 0.8 kcal/mol   reaction energy 11.6 ± 0.8 kcal/mol

C=NCc1cc[c:1](F)[cH:2]c1.[BrH:3]>>C=NCC1=C[CH2:2][C:1](F)([Br:3])C=C1
broken Br3–H4; formed C1–Br3, C2–H4
barrier 42.1 ± 0.9 kcal/mol   reaction energy 10.9 ± 0.8 kcal/mol

C=NCc1ccc(F)[cH:2][cH:1]1.[BrH:3]>>C=NCC1=CC=C(F)[CH:2]([Br:3])[CH2:1]1
broken Br3–H4; formed C1–H4, C2–Br3
barrier 43.1 ± 0.8 kcal/mol   reaction energy 11.1 ± 0.8 kcal/mol

C=NCc1cc[c:1](F)[cH:2]c1.[BrH:3]>>C=NCC1=C[C@@H:2]([Br:3])[C@H:1](F)C=C1
broken Br3–H4; formed C1–H4, C2–Br3
barrier 50.4 ± 0.8 kcal/mol   reaction energy 12.8 ± 0.8 kcal/mol

C[C:3]([CH2:2]/N=[CH:1]\C1CC1)=[O:4]>>C[C@H:3]1[CH:2]=N[C@H:1](C2CC2)[O:4]1
broken C2–H5; formed C1–O4, C3–H5
barrier 57.9 ± 0.7 kcal/mol   reaction energy -3.2 ± 0.6 kcal/mol

CC1(Cl)N=C1[NH2:2].CNN(C)C#[N:1]>>CNN(C)[C][NH:1][NH:2]C1=NC1(C)Cl
broken N2–H3; formed N1–N2, N1–H3
barrier 59.9 ± 0.8 kcal/mol   reaction energy 37.6 ± 0.8 kcal/mol

CNN(C)[C:1]#[N:2].N[C:5]1=N[C:4]1(Cl)[CH3:3]>>CNN(C)/[C:1](=[N:2]/[C:5]1(N)N=[C:4]1Cl)[CH3:3]
broken C3–C4; formed C1–C3, N2–C5
barrier 77.1 ± 0.8 kcal/mol   reaction energy -8.5 ± 0.9 kcal/mol

N#CC/[CH:1]=N/[CH2:2][CH2:3]C#[N:4]>>N#CC[CH:1](N=[CH2:2])[N:4]=C=[CH2:3]
broken C2–C3; formed C1–N4
barrier 48.8 ± 0.6 kcal/mol   reaction energy 31.6 ± 0.6 kcal/mol

N#CCC/[N:1]=C/[CH2:2]C#N>>N#CCC[NH:1]/C=[CH:2]/C#N
broken C2–H3; formed N1–H3
barrier 60.2 ± 0.6 kcal/mol   reaction energy -1.6 ± 0.6 kcal/mol

N#CCC/[N:1]=C/[CH2:2]C#N>>N#CCC[NH:1]/C=[CH:2]\C#N
broken C2–H3; formed N1–H3
barrier 62.1 ± 0.6 kcal/mol   reaction energy -2.6 ± 0.6 kcal/mol

N#CC[CH2:1]/N=C/[CH2:2][C:3]#N>>N#CC/[CH:1]=N/C=[CH2:2].N#[CH:3]
broken C1–H4, C2–C3; formed C3–H4
barrier 90.2 ± 0.6 kcal/mol   reaction energy 28.3 ± 0.6 kcal/mol

N#CC/C=N/C[CH2:1]C#[N:2]>>N#CC/C=N/C[CH:1]=C=[NH:2]
broken C1–H3; formed N2–H3
barrier 94.5 ± 0.6 kcal/mol   reaction energy 27.9 ± 0.6 kcal/mol

N#CC/C=N/[CH2:1][CH2:2][C:3]#[N:4]>>N#CC/C=N/[CH:1]=[CH2:2].[C-:3]#[NH+:4]
broken C1–H5, C2–C3; formed N4–H5
barrier 96.6 ± 2.1 kcal/mol   reaction energy 43.5 ± 0.6 kcal/mol

Cc1ccc(C2CC[C+:1](C)C2)[cH:2]c1>>CC1=C[C@@H:2]2C(=C[CH+]1)[C@@H]1CC[C@@:1]2(C)C1
formed C1–C2
barrier 4.1 ± 0.5 kcal/mol   reaction energy -7.6 ± 0.5 kcal/mol

[FH:3].[SiH3]C[N:2]=[CH2:1]>>[FH:3].[SiH3]C[NH:2][CH:1]
broken C1–H4, F3–H5; formed N2–H5, H4–F3
barrier 24.9 ± 0.3 kcal/mol   reaction energy 37.3 ± 0.3 kcal/mol

C=NC[SiH3:1].[FH:2]>>C=NC[SiH2:1][F:2].[H:3][H:4]
broken Si1–H3, F2–H4; formed Si1–F2, H3–H4
barrier 32.9 ± 0.3 kcal/mol   reaction energy -28.2 ± 0.3 kcal/mol

C=N[CH2:1][SiH3:2].[FH:3]>>C=N[CH3:1].[SiH3:2][F:3]
broken C1–Si2, F3–H4; formed C1–H4, Si2–F3
barrier 40.9 ± 0.4 kcal/mol   reaction energy -32.9 ± 0.4 kcal/mol